[1,4] hydrogen shift: 6 computed examples (gas phase, electronic energies; closed-shell steps only)

(barrier, reaction energy; kcal/mol)
C=C(C)C(=O)C(C)NC | C/[NH+]=C(\C)C([O-])=C(C)C | 56.9 ± 0.6 | 16.6 ± 0.6
CSC(=O)C(=O)Cl | C=[S+]/C(O)=C(\[O-])Cl | 51.7 ± 0.5 | 43.9 ± 0.5
C/N=C(/C#CN)C[SiH3] | CNC(=C=C=[NH2+])C[SiH2-] | 61.9 ± 0.6 | 29.0 ± 0.6
NC1=C(S)CC1=O | [NH3+]C1=C([O-])CC1=S | 21.7 ± 0.5 | 17.6 ± 0.5
NN1CCC(S)=C1Br | N=[N+]1CCC(S)[C-]1Br | 71.4 ± 0.6 | 8.1 ± 0.6
CCC#CC(=C=N)OC | C=[O+][C-](C#CCC)C=N | 72.3 ± 2.1 | 18.8 ± 2.1